Calculated reactions, lowest barriers found (electronic energies, gas phase; machine-learned potential, ±0.7 kcal/mol)

{
 "reactant": "C[BH-](C)[O+]1CC1CN=C=N",
 "reactions_kcal_mol": [
  {
   "product": "CBOC(CC)CN=C=N",
   "barrier": 54.8,
   "reaction_energy": -59.6
  }
 ]
}